Loss of formaldehyde: 10 computed examples (gas phase, no zero-point energy; reactants and products apart; closed-shell steps only)

barrier, reaction energy in kcal/mol
- C=CC(C=O)CO → C=C/C=C/O.C=O: 39.4 ± 0.3, 24.3 ± 0.3
- COC(C)(C#N)C#CCN → C=O.CC(=C=CCN)C#N: 47.0 ± 0.7, 5.3 ± 0.7
- C#CC(C)(N)OCO → C#CC(C)(N)O.C=O: 49.3 ± 0.6, 16.8 ± 0.6
- CC(=O)C/C=C\C(C=O)NC(C)=O → C=O.CC(=O)/C=C/C=C/NC(C)=O: 61.0 ± 0.9, 23.6 ± 0.9
- O=CC(S)/C=C\c1ccc(C(F)(F)F)cc1 → C=O.FC(F)(F)c1ccc(/C=C\C=S)cc1: 71.0 ± 1.1, 27.4 ± 1.1
- COCOCOC(C)=O → C=O.COCOC(C)=O: 81.0 ± 0.4, 16.1 ± 0.4
- CCOCOCN(C)C → C=O.CCOCN(C)C: 82.0 ± 0.6, 18.2 ± 0.6
- COCOCC(F)F.[N-]=[N+]=N → C=O.CO.[N-]=[N+]=NCC(F)F: 82.6 ± 0.8, 13.5 ± 0.8
- COC(=O)/C=C/C(C=O)CCO → C=O.COC(=O)C=C=CCCO: 86.6 ± 0.5, 43.0 ± 0.5
- C=C(CO)CCCC → C=CCCCC.C=O: 91.8 ± 0.3, 20.6 ± 0.3